Lowest calculated barriers found (electronic energies, gas phase; relative to separate molecules; products apart, ions in contact)

Reactions of C=C(C)N([O-])N(C)[S+]=O.NCN

| product | barrier (kJ/mol) | reaction energy (kJ/mol) |
|---|---|---|
| C=C(C)N([O-])N(C)SO.NC=[NH2+] | 104 ± 9 | 68 ± 9 |

---

Reactions of OC1C=CCN1

| product | barrier (kJ/mol) | reaction energy (kJ/mol) |
|---|---|---|
| NC/C=C\C=O | 165 ± 2 | 28 ± 2 |
| C1=CCN=C1.O | 194 ± 2 | 17 ± 2 |
| O.c1cc[nH]c1 | 217 ± 2 | -45 ± 2 |
| O=C1C=CCN1.[H][H] | 294 ± 2 | 16 ± 2 |
| C1C[C@@H]2O[C@@H]2N1 | 307 ± 2 | 43 ± 2 |